Calculated start, saddle point and product (electronic energies, gas phase; ±0.02 eV)

COC(C)N=[N+]=[N-] → COC(C)=N.N#N (loss of nitrogen)

14
reactant, positions in Å
C 0.723 1.649 -0.045
C -0.049 0.424 0.381
N -1.377 0.345 -0.280
N -1.297 0.274 -1.510
N -1.333 0.193 -2.639
O 0.741 -0.693 0.100
C 0.216 -1.898 0.633
H 0.156 2.548 0.182
H 1.676 1.679 0.479
H 0.920 1.611 -1.116
H -0.301 0.457 1.443
H 0.087 -1.816 1.715
H 0.939 -2.676 0.413
H -0.742 -2.148 0.178

14
transition state, 1.59 eV above the reactant
C 0.807 1.651 -0.013
C -0.001 0.437 0.395
N -1.324 0.345 0.063
N -1.354 0.302 -1.770
N -1.804 0.175 -2.766
O 0.844 -0.683 0.248
C 0.240 -1.913 0.601
H 0.255 2.557 0.213
H 1.772 1.662 0.487
H 0.978 1.594 -1.089
H -0.347 0.532 1.473
H -0.127 -1.885 1.630
H 1.015 -2.669 0.514
H -0.594 -2.157 -0.054

14
product, -2.80 eV relative to the reactant
C 0.814 1.688 0.288
C 0.070 0.413 0.541
N -1.078 0.253 1.058
N -0.768 0.298 -2.576
N -1.339 -0.583 -2.894
O 0.788 -0.642 0.116
C 0.185 -1.917 0.322
H 0.249 2.541 0.653
H 1.784 1.656 0.780
H 0.984 1.799 -0.780
H -1.467 1.152 1.321
H 0.019 -2.092 1.383
H 0.889 -2.638 -0.081
H -0.769 -1.979 -0.196

Bond lengths, start to saddle to product (Å; atoms in order): C2–H11 1.09, 1.14, 1.88; N3–N4 1.24, 1.83, 3.65; N3–H11 2.03, 1.73, 1.01


CCC/N=C/SCO → C=O.CCCNC=S (loss of formaldehyde)

19
reactant, positions in Å
C -1.412 1.378 -2.484
C -1.259 0.763 -1.099
C 0.167 0.283 -0.890
N 0.527 -0.304 0.397
C -0.348 -0.404 1.314
S -0.010 -1.109 2.874
C 1.665 -1.742 2.525
O 2.598 -0.750 2.250
H -2.435 1.707 -2.661
H -0.758 2.242 -2.596
H -1.150 0.660 -3.261
H -1.522 1.503 -0.340
H -1.954 -0.072 -0.987
H 0.412 -0.463 -1.649
H 0.857 1.115 -1.056
H -1.376 -0.056 1.225
H 1.966 -2.268 3.427
H 1.557 -2.446 1.699
H 2.301 -0.375 1.408

19
transition state, 0.71 eV above the reactant
C -1.218 1.506 -2.442
C -1.156 0.835 -1.076
C 0.250 0.344 -0.793
N 0.441 -0.348 0.473
C -0.480 -0.515 1.367
S -0.227 -1.298 2.853
C 1.757 -1.841 2.479
O 2.390 -0.906 1.845
H -2.223 1.865 -2.654
H -0.541 2.358 -2.489
H -0.937 0.810 -3.232
H -1.468 1.541 -0.306
H -1.855 -0.004 -1.047
H 0.569 -0.337 -1.585
H 0.947 1.186 -0.808
H -1.478 -0.129 1.187
H 2.062 -2.045 3.509
H 1.512 -2.761 1.933
H 1.481 -0.603 0.884

19
product, +0.21 eV relative to the reactant
C -1.157 1.691 -2.411
C -1.286 0.898 -1.118
C 0.068 0.360 -0.696
N 0.067 -0.415 0.539
C -0.983 -0.714 1.289
S -0.954 -1.599 2.686
C 2.709 -1.934 2.498
O 2.724 -1.347 1.438
H -2.118 2.098 -2.716
H -0.462 2.522 -2.293
H -0.789 1.060 -3.220
H -1.691 1.536 -0.331
H -1.987 0.075 -1.260
H 0.471 -0.270 -1.493
H 0.762 1.193 -0.569
H -1.925 -0.324 0.922
H 3.646 -2.283 2.952
H 1.765 -2.128 3.023
H 0.968 -0.763 0.856

Bond lengths, start to saddle to product (Å; atoms in order): S6–C7 1.82, 2.09, 3.68; O8–H19 0.97, 1.36, 1.94; N4–H19 2.04, 1.15, 1.02